Isomers, calculated energies in kcal/mol (gas phase, no zero-point energy; best shapes found)

isomer,energy
CCC1(NC)OCPO1,0.0
CC/C(=N/C)OCPO,8.2 ± 0.6
CC/C(=N/C)OPCO,10.0 ± 0.6
C/C=C(\NC)OCPO,18.0 ± 0.6

isomer,energy
O=C=CCC=O,0.0
C=CC1=COO1,83.2 ± 0.3
C1=C2OOC2C1,128.2 ± 0.3

isomer,energy
C=C(O)C(NC=O)OC,0.0
COC1NCOCC1=O,11.1 ± 0.6
COC1NCOC=C1O,14.8 ± 0.6
C=NC(OC)C(=O)CO,19.6 ± 0.6
CO[C@@H]1N2COC[C@@]12O,27.7 ± 0.6

isomer,energy
CCC1=C(C=O)CC(C)O1,0.0
CCC(=O)C(=C=O)C(C)C,1.5 ± 0.4
CCC(=C=C=O)OC(C)C,26.2 ± 0.4
CC(C)O[C@@H]1C(=C=O)[C@@H]1C,44.9 ± 0.4

isomer,energy
C=C/C(=C\C#N)CC=O,0.0
CC1C(C#N)=C1CC=O,33.9 ± 0.6
C=CC(=C=C=N)CC=O,38.7 ± 0.6
C=CC(=C=C=N)/C=C/O,43.9 ± 0.6
N=C=C1OC2CC=C1C2,84.1 ± 0.7
N=C=C1C2=CCOC1C2,91.3 ± 0.6

isomer,energy
C=N/C(=N\CC)NC,0.0
C=N/C(=N\C)NCC,0.2 ± 0.6
CCN1/C(=N/C)N1C,40.7 ± 0.6